Loss of hydrogen chloride: 6 computed examples (gas phase, no zero-point energy; products apart; closed-shell steps only; ±0.5 kcal/mol)

barrier, reaction energy in kcal/mol
C[C@@]1(O)C[C@]1(F)CCl | C=C(F)CC(C)=O.Cl | 29 | -4
CC(N)(S)C(=O)Cl | CC1(S)NC1=O.Cl | 55 | +41
C=N[C@@H](C)[C@H](C)Cl | C=N/C(C)=C/C.Cl | 56 | +17
C=N[C@@H](C)[C@H](C)Cl | C=CC(C)N=C.Cl | 58 | +22
CC(F)(Cl)CO | CC1(F)CO1.Cl | 60 | +27
C=C(Cl)CC=O | C=C=CC=O.Cl | 69 | +26